Calculated start, saddle point and product (gas phase, no zero-point energy; ±0.6 kcal/mol)

CC/C=C1\[C@@H](N)[C@@H]1OC → CC/C=C(\C=N)COC

22
reactant, positions in Å
C 3.107 -0.981 1.223
C 1.802 -0.363 1.720
C 1.209 0.561 0.701
C 0.029 0.372 0.133
C -1.186 -0.444 0.054
N -2.067 -0.545 1.188
C -1.002 0.838 -0.788
O -0.760 0.726 -2.153
C -1.965 0.560 -2.872
H 3.831 -0.205 0.972
H 2.932 -1.578 0.330
H 3.551 -1.623 1.983
H 1.997 0.193 2.640
H 1.078 -1.141 1.961
H 1.807 1.413 0.394
H -1.102 -1.358 -0.527
H -3.037 -0.518 0.902
H -1.909 0.219 1.829
H -1.610 1.695 -0.497
H -1.701 0.473 -3.922
H -2.492 -0.344 -2.554
H -2.626 1.420 -2.736

22
transition state, 53 kcal/mol above the reactant
C 3.012 -1.296 0.591
C 1.917 -0.556 1.357
C 0.954 0.139 0.447
C -0.347 -0.152 0.362
C -1.234 -1.080 1.063
N -2.275 -0.372 1.603
C -1.342 0.540 -0.531
O -0.833 1.415 -1.419
C -1.652 1.638 -2.561
H 3.569 -0.607 -0.044
H 2.582 -2.065 -0.050
H 3.717 -1.770 1.272
H 2.387 0.182 2.014
H 1.372 -1.253 1.995
H 1.343 0.918 -0.200
H -1.430 -2.076 0.685
H -2.349 0.456 0.705
H -1.866 0.346 2.204
H -2.091 -0.144 -0.953
H -1.107 2.313 -3.212
H -1.844 0.698 -3.081
H -2.597 2.093 -2.265

22
product, -25 kcal/mol relative to the reactant
C 2.782 -1.664 0.275
C 1.848 -0.876 1.193
C 0.846 -0.097 0.401
C -0.494 -0.150 0.475
C -1.206 -1.022 1.417
N -2.472 -1.132 1.571
C -1.354 0.697 -0.421
O -0.565 1.479 -1.279
C -1.363 2.251 -2.148
H 3.282 -0.999 -0.430
H 2.225 -2.401 -0.301
H 3.545 -2.184 0.850
H 2.443 -0.173 1.782
H 1.374 -1.551 1.902
H 1.265 0.583 -0.332
H -0.594 -1.647 2.060
H -1.998 1.347 0.190
H -2.977 -0.514 0.935
H -2.019 0.049 -1.010
H -0.690 2.827 -2.776
H -1.988 1.613 -2.780
H -2.009 2.934 -1.590

Bond lengths, start to saddle to product (Å; atoms in order): C5–C7 1.54, 2.28, 2.52; N6–H17 1.01, 1.22, 2.88; C7–H17 2.97, 1.60, 1.10